Lowest calculated barriers found (gas phase, no zero-point energy; relative to the pair in contact; products in contact; closed-shell steps only)

**CN(C)/C=C/S(C)(=O)=O.[CH2-]C#N**

| product | barrier (kcal/mol) | reaction energy (kcal/mol) |
|---|---|---|
| CN(C)C(C=S(C)(=O)[O-])CC#N | 10.0 ± 0.9 | -14.0 ± 0.8 |

**C=C(C)/C=C\N(C)C.[CH2-]C#N**

| product | barrier (kcal/mol) | reaction energy (kcal/mol) |
|---|---|---|
| C[C-](/C=C\N(C)C)CCC#N | 14.7 ± 0.8 | -7.0 ± 0.8 |
| [CH2-]C(C)(/C=C\N(C)C)CC#N | 24.2 ± 0.8 | 15.6 ± 0.9 |

**CN(C)/C=C/Br.[CH2-]C#N**

| product | barrier (kcal/mol) | reaction energy (kcal/mol) |
|---|---|---|
| CC#N.CN(C)/C=[C-]/Br | 10.6 ± 0.6 | 2.2 ± 0.6 |
| CN(C)C([CH-]Br)CC#N | 12.6 ± 0.6 | -3.8 ± 0.6 |
| CC#N.CN(C)/[C-]=C/Br | 15.1 ± 0.6 | 9.2 ± 0.6 |
| CN(C)/C=C/CC#N.[Br-] | 19.4 ± 0.6 | -62.5 ± 0.7 |
| CC#N.[CH2-]N(C)/C=C/Br | 21.7 ± 0.7 | 17.6 ± 0.7 |

**CN(C)/C=C/C#N.O=P([O-])(O)O**

| product | barrier (kcal/mol) | reaction energy (kcal/mol) |
|---|---|---|
| COP(=O)(O)O.C[N-]/C=C/C#N | 87.4 ± 0.8 | 38.0 ± 0.8 |

**C#CC/C=C/N(C)C.[F-]**

| product | barrier (kcal/mol) | reaction energy (kcal/mol) |
|---|---|---|
| F.[CH-]=C=C/C=C/N(C)C | 1.7 ± 0.6 | 0.8 ± 0.6 |
| [CH-]=C(F)C/C=C/N(C)C | 17.1 ± 0.6 | 13.8 ± 0.6 |
| C#CC.C#CN(C)C.[F-] | 66.8 ± 0.6 | 32.4 ± 0.6 |
| C#CC/C=C/[N-]C.CF | 70.7 ± 0.6 | 15.8 ± 0.6 |

**CN(C)/C=C/C(=O)O.[O-]O**

| product | barrier (kcal/mol) | reaction energy (kcal/mol) |
|---|---|---|
| CN(C)/[C-]=C/C(=O)O.OO | 5.3 ± 0.7 | 3.1 ± 0.7 |
| CN(C)[C@H]1O[C@@H]1C(=O)O.[OH-] | 31.0 ± 0.8 | -31.9 ± 0.7 |

**CN(C)/C=C/c1ccc([N+](=O)[O-])cc1.[OH-]**

| product | barrier (kcal/mol) | reaction energy (kcal/mol) |
|---|---|---|
| C[N+](C)=C=Cc1ccc(N([O-])[O-])cc1.O | 5.7 ± 1.1 | 2.8 ± 1.1 |
| CN(C)C=C=C1C=CC(=[N+]([O-])[O-])C=C1.O | 12.7 ± 1.1 | 4.8 ± 1.1 |
| C[N+](C)=CC(O)c1ccc(N([O-])[O-])cc1 | 30.3 ± 2.3 | 22.1 ± 2.3 |
| C/N=C\C=C1C=CC(=[N+]([O-])[O-])C=C1.CO | 66.9 ± 1.1 | -19.2 ± 1.1 |

**CC#C/C=C/N(C)C.[OH-]**

| product | barrier (kcal/mol) | reaction energy (kcal/mol) |
|---|---|---|
| C[C-]=C=C=CN(C)C.O | 6.8 ± 0.6 | 2.7 ± 0.6 |
| O.[CH2-]N(C)/C=C/C#CC | 12.4 ± 0.6 | 7.6 ± 0.7 |
| C/C(O)=[C-]/C=C/N(C)C | 20.0 ± 0.6 | -0.3 ± 0.7 |
| C/[C-]=C(O)/C=C/N(C)C | 21.0 ± 0.7 | 0.6 ± 0.7 |

**Cc1ccc(/C=C/N(C)C)cc1.[OH-]**

| product | barrier (kcal/mol) | reaction energy (kcal/mol) |
|---|---|---|
| Cc1ccc([CH-]C(O)N(C)C)cc1 | 11.9 ± 0.9 | 1.3 ± 0.9 |
| Cc1c[c-]c(/C=C/N(C)C)cc1.O | 17.0 ± 0.9 | 16.4 ± 0.9 |

**CC(C)/C=C/N(C)C.[OH-]**

| product | barrier (kcal/mol) | reaction energy (kcal/mol) |
|---|---|---|
| CC(C)/C=[C-]/N(C)C.O | 10.7 ± 0.7 | 10.0 ± 0.7 |
| O.[CH2-]N(C)/C=C/C(C)C | 14.6 ± 0.6 | 13.0 ± 0.7 |
| CC(C)C(O)[CH-]N(C)C | 27.4 ± 0.7 | 16.2 ± 2.1 |

**COC(=O)/C=C/N(C)C.[OH-]**

| product | barrier (kcal/mol) | reaction energy (kcal/mol) |
|---|---|---|
| COC(=O)/C=[C-]/N(C)C.O | 10.0 ± 0.7 | 5.8 ± 0.7 |
| COC([O-])=C=CN(C)C.O | 14.1 ± 0.7 | 9.2 ± 0.7 |
| O.[CH2-]N(C)/C=C/C(=O)OC | 14.1 ± 0.7 | 6.2 ± 0.8 |
| C/N=C/C=C(/[O-])OC.CO | 68.3 ± 0.7 | -3.9 ± 0.7 |

**CC(=O)O/C=C/N(C)C.[OH-]**

| product | barrier (kcal/mol) | reaction energy (kcal/mol) |
|---|---|---|
| CC(=O)O[CH-]C(O)N(C)C | 10.0 ± 0.7 | 2.4 ± 0.7 |